Calculated reactions (electronic energies, gas phase; products apart; ±3 kJ/mol)

CS([CH2:1]OS(C)(=O)=O)=[O:2] → C[S+]([CH-:1]OS(C)(=O)=O)[OH:2] ([1,3] hydrogen shift): broken C1–H3; formed O2–H3; energy change +97 kJ/mol, activation energy 201 kJ/mol

CS(=O)(=O)OCS([CH3:1])=[O:2] → CS(=O)(=O)OC[S+]([CH2-:1])[OH:2] ([1,3] hydrogen shift): broken C1–H3; formed O2–H3; energy change +108 kJ/mol, activation energy 216 kJ/mol

C[S:2](COS(=O)(=O)[CH3:1])=[O:3] → C[S:2]1([OH:3])COS(=O)(=O)[CH2:1]1 (rearrangement): broken C1–H4; formed C1–S2, O3–H4; energy change +119 kJ/mol, activation energy 272 kJ/mol

CS(=O)COS(=O)([CH3:1])=[O:2] → CS(=O)COS(=O)(=[CH2:1])[OH:2] ([1,3] hydrogen shift): broken C1–H3; formed O2–H3; energy change +167 kJ/mol, activation energy 297 kJ/mol

C[S:1](=O)(OCS([CH3:3])=[O:4])=[O:2] → C[S:1]1(=O)([OH:2])OC[S+]([CH2-:3])[O:4]1 (rearrangement): broken C3–H5; formed S1–O4, O2–H5; energy change +287 kJ/mol, activation energy 307 kJ/mol

C[S:3](=O)([O:2][CH2:1][S:5](C)=[O:6])=[O:4] → C[S:3](=O)([OH:4])=[O:6].C[S:5][CH:1]=[O:2] (fragmentation): broken C1–H7, O2–S3, S5–O6; formed S3–O6, O4–H7; energy change -88 kJ/mol, activation energy 379 kJ/mol